Computed reactions, easiest found (gas phase, electronic energies; products apart; closed-shell steps only)

reaction, barrier, reaction energy (kcal/mol)
CO[C@@H](C)C(=S)[C@@H]1C[C@H]1C -> C=C(C)/C=C(\S)C(C)OC | 51 ± 2 | -4 ± 1
CO[C@@H](C)C(=S)[C@@H]1C[C@H]1C -> C=COC.C[C@@H]1C[C@H]1C=S | 77 ± 2 | 28 ± 1
COCO/C=C/C=[O+]\C -> COC/[O+]=C\C(C)C=O | 71 ± 1 | 8 ± 1
CC(=O)C(O)S(C)=O -> C/C(O)=C(\O)S(C)=O | 50 ± 1 | 8 ± 1
CC(=O)C(O)S(C)=O -> [CH2-][S+](O)C(O)C(C)=O | 53 ± 1 | 28 ± 1
CC(=O)C(O)S(C)=O -> CC(=O)O[S+](C)[CH-]O | 57 ± 1 | 18 ± 1
CC(=O)C(O)S(C)=O -> C=C=O.C[S+](O)[CH-]O | 66 ± 1 | 62 ± 1